Calculated reactions, lowest barriers found (gas phase, no zero-point energy; reactants and products apart; closed-shell steps only; ±3 kJ/mol)

# FC(F)(F)N1C=CC=CC1
  C=C/C=C\C=N\C(F)(F)F   ΔE 50 kJ/mol   activation energy 145 kJ/mol  (ring opening)
  FC(F)(F)[N+]1=CCC=C[CH-]1   ΔE 123 kJ/mol   activation energy 230 kJ/mol  (hydrogen shift)
  FC(F)(F)C1C=CC=NC1   ΔE -9 kJ/mol   activation energy 296 kJ/mol  ([1,5] shift of a group)

# CCC(P)NCCl
  C=NC(P)CC.Cl   ΔE 70 kJ/mol   activation energy 107 kJ/mol  (loss of hydrogen chloride)
  Cl.[CH2-]/[NH+]=C(/P)CC   ΔE 164 kJ/mol   activation energy 149 kJ/mol  (loss of hydrogen chloride)
  CCC=P.NCCl   ΔE 65 kJ/mol   activation energy 217 kJ/mol
  C/C=C/P.NCCl   ΔE 67 kJ/mol   activation energy 350 kJ/mol

# C=CC1(F)CO1.CC(P)ONN
  C[C@H](ONN)P[C@@H](C)[C@@]1(F)CO1   ΔE -114 kJ/mol   activation energy 186 kJ/mol  (addition)
  C[C@H](ONN)PCC[C@@]1(F)CO1   ΔE -98 kJ/mol   activation energy 215 kJ/mol  (addition)

# C/C(F)=C(/O)P.C/C=C(/Cl)CS
  C[C@H]([C@H](Cl)CS)[C@](C)(F)C(=O)P   ΔE -134 kJ/mol   activation energy 132 kJ/mol  (addition)